Calculated reactions, lowest barriers found (gas phase, electronic energies; relative to the pair in contact; products in contact; closed-shell steps only; machine-learned potential)

Reactions of CC#[O+].C[Si](C)(C)c1ccccc1

| product | reaction energy (kcal/mol) | barrier (kcal/mol) | kind |
|---|---|---|---|
| CC1=[O+][C@H]2C=C[C@@H]1C=C2[Si](C)(C)C | 5.6 ± 0.9 | 12.1 ± 0.9 | [4+2] cycloaddition |
| CC1=[O+][C@@H]2C=C[C@@]1([Si](C)(C)C)C=C2 | 11.1 ± 1.0 | 17.4 ± 1.0 | [4+2] cycloaddition |

Reactions of CC#[O+].c1ccc(Oc2ccccc2)cc1

| product | reaction energy (kcal/mol) | barrier (kcal/mol) | kind |
|---|---|---|---|
| CC1=[O+][C@@H]2C=C[C@@]1(Oc1ccccc1)C=C2 | 16.9 ± 0.7 | 23.7 ± 0.7 | [4+2] cycloaddition |

Reactions of CC#[O+].CCc1ccccc1

| product | reaction energy (kcal/mol) | barrier (kcal/mol) | kind |
|---|---|---|---|
| CCC1=C[C@H]2C=C[C@@H]1C(C)=[O+]2 | 7.2 ± 0.5 | 11.8 ± 0.5 | [4+2] cycloaddition |

Reactions of CC#[O+].FC(F)(F)c1ccccc1

| product | reaction energy (kcal/mol) | barrier (kcal/mol) | kind |
|---|---|---|---|
| CC1=[O+][C@H]2C=C[C@@H]1C=C2C(F)(F)F | 15.6 ± 0.9 | 21.5 ± 0.9 | [4+2] cycloaddition |
| CC1=[O+][C@@H]2C=C[C@@]1(C(F)(F)F)C=C2 | 16.9 ± 1.0 | 22.9 ± 0.9 | [4+2] cycloaddition |
| CC1=[O+][C@@]2(C(F)(F)F)C=C[C@@H]1C=C2 | 17.4 ± 0.9 | 23.1 ± 0.9 | [4+2] cycloaddition |

Reactions of CC#[O+].Clc1ccccc1

| product | reaction energy (kcal/mol) | barrier (kcal/mol) | kind |
|---|---|---|---|
| CC1=[O+][C@H]2C=C[C@@H]1C(Cl)=C2 | 15.1 ± 0.7 | 18.7 ± 0.7 | [4+2] cycloaddition |
| CC1=[O+][C@H]2C=C[C@@H]1C=C2Cl | 15.6 ± 0.7 | 21.2 ± 0.7 | [4+2] cycloaddition |
| CC1=[O+][C@@H]2C=C[C@@]1(Cl)C=C2 | 18.1 ± 0.7 | 23.5 ± 0.7 | [4+2] cycloaddition |
| C=C=O.ClC1=C[CH+]C=CC1 | 27.8 ± 0.7 | 28.6 ± 0.7 | hydrogen transfer between molecules |

Reactions of FC(F)c1ccccc1.[NH4+]

| product | reaction energy (kcal/mol) | barrier (kcal/mol) | kind |
|---|---|---|---|
| F.F[CH+]c1ccccc1.N | 18.9 ± 0.7 | 19.6 ± 0.7 | loss of ammonia |

Reactions of [NH4+].c1ccc(-c2ccco2)cc1

| product | reaction energy (kcal/mol) | barrier (kcal/mol) | kind |
|---|---|---|---|
| C1=CC(c2ccccc2)=[O+]C1.N | 4.3 ± 0.8 | 14.1 ± 0.8 | hydrogen transfer between molecules |

Reactions of CN(C)c1ccccc1.[N-]=[N+]=[N-]

| product | reaction energy (kcal/mol) | barrier (kcal/mol) | kind |
|---|---|---|---|
| CN(C)[C@]12C=CC=C[C@H]1[N-]N=N2 | 30.4 ± 0.9 | 44.1 ± 1.0 | [3+2] cycloaddition |
| CN(C)C1=C[C@H]2N=N[N-][C@H]2C=C1 | 33.8 ± 0.9 | 45.1 ± 0.9 | [3+2] cycloaddition |
| C[N-]C.[N-]=[N+]=Nc1ccccc1 | 55.4 ± 0.9 | 65.4 ± 0.9 | substitution at carbon |
| CN(C)c1cccc([NH-])c1.N#N | -32.9 ± 0.8 | 96.9 ± 0.8 |  |

Reactions of O=C(O)Cc1ccccc1.[Br-]

| product | reaction energy (kcal/mol) | barrier (kcal/mol) | kind |
|---|---|---|---|
| Brc1ccccc1.C=C([O-])O | 54.5 ± 0.9 | 75.2 ± 0.8 | substitution at carbon |

Reactions of C=C(C)c1ccccc1.[Br-]

| product | reaction energy (kcal/mol) | barrier (kcal/mol) | kind |
|---|---|---|---|
| C#CC.[Br-].c1ccccc1 | 34.7 ± 0.7 | 128.0 ± 0.7 |  |

Reactions of N#Cc1ccccc1.[Br-]

| product | reaction energy (kcal/mol) | barrier (kcal/mol) | kind |
|---|---|---|---|
| Brc1ccccc1.[C-]#N | 45.5 ± 0.7 | 73.8 ± 0.6 | substitution at carbon |

Reactions of [Br-].c1ccc(Oc2ccccc2)cc1

| product | reaction energy (kcal/mol) | barrier (kcal/mol) | kind |
|---|---|---|---|
| Brc1ccccc1.[O-]c1ccccc1 | 34.8 ± 1.1 | 52.5 ± 1.0 | substitution at carbon |